Retro-[2+1] cycloaddition: 4 computed examples (gas phase, no zero-point energy; products apart; ±3 kJ/mol)

barrier, reaction energy in kJ/mol
C=C(N)/C=C(\C)N1CC1=O | C=N/C(C)=C/C(=C)N.[C-]#[O+] | 120 | -48
C[C@@]1(CN)OCN2C(=O)[C@]21O | CC1(CN)OCN=C1O.[C-]#[O+] | 109 | -113
C[C@@]1(C#CCl)C(=O)[C@H]1O | C/C(C#CCl)=C\O.[C-]#[O+] | 99 | -122
CO[C@@]1(CF)O[Si@H]1O | COC(=O)CF.[OH+]=[SiH-] | 189 | 138